Lowest calculated barriers found (electronic energies, gas phase; products apart; from a machine-learned potential, ±0.6 kcal/mol)

reactant: C/C=C/C(=C=O)CN
product: CC1C=C(CN)C1=O
barrier: 30.4 kcal/mol
reaction energy: 0.5 kcal/mol

reactant: C/C=C/C(=C=O)CN
product: C=N.CCC=C=C=O
barrier: 60.0 kcal/mol
reaction energy: 38.1 kcal/mol

reactant: C/C=C/C(=C=O)CN
product: C/C=C/C=C=O.C=N
barrier: 64.1 kcal/mol
reaction energy: 22.2 kcal/mol

reactant: C/C=C/C(=C=O)CN
product: CCC1C(=O)/C1=C/N
barrier: 66.8 kcal/mol
reaction energy: 19.9 kcal/mol

reactant: C/C=C/C(=C=O)CN
product: C=CC1C(O)=C1CN
barrier: 72.7 kcal/mol
reaction energy: 41.7 kcal/mol

reactant: C/C=C/C(=C=O)CN
product: CC/C=C1/CNC1=O
barrier: 75.6 kcal/mol
reaction energy: -12.3 kcal/mol